Calculated reaction path (gas phase, no zero-point energy; machine-learned potential, ±0.5 kcal/mol)

CSCP(=O)(O)O → CSCP(=O)([O-])[OH2+] ([1,3] hydrogen shift)

Start (Å)
C 0.1 -0.1 -0.6
P 1.6 0.5 0.2
O 1.8 2.0 -0.0
O 1.6 0.1 1.7
O 2.7 -0.4 -0.5
S -1.3 0.8 0.1
C -2.6 -0.5 -0.2
H 0.2 -0.1 -1.6
H 0.0 -1.2 -0.3
H 1.2 0.7 2.2
H 3.5 0.0 -0.5
H -3.5 -0.1 0.2
H -2.7 -0.7 -1.2
H -2.4 -1.4 0.4

Saddle point (Å), 44 kcal/mol above the start
C 0.0 -0.1 -0.6
P 1.6 0.7 -0.2
O 1.5 2.2 -0.1
O 1.9 0.0 1.4
O 2.8 -0.1 -0.6
S -1.4 0.7 0.2
C -2.6 -0.6 -0.2
H -0.0 -0.1 -1.7
H 0.1 -1.1 -0.3
H 2.1 0.7 2.1
H 2.8 -0.3 0.7
H -3.5 -0.2 0.2
H -2.7 -0.7 -1.3
H -2.3 -1.5 0.3

Product (Å), 31 kcal/mol from the start
C 0.1 -0.1 -0.8
P 1.7 0.7 -0.5
O 1.6 2.1 -0.1
O 1.8 -0.1 1.4
O 2.8 -0.1 -1.0
S -1.2 0.7 0.2
C -2.5 -0.6 -0.1
H -0.1 0.0 -1.9
H 0.2 -1.1 -0.6
H 1.6 0.7 2.0
H 2.7 -0.3 1.5
H -3.4 -0.3 0.5
H -2.7 -0.7 -1.1
H -2.2 -1.6 0.3

Changing bonds at start, saddle and product (Å; atoms numbered as listed): O5–H11 0.96, 1.36, 2.54; O4–H11 2.96, 1.16, 0.97